Easiest reactions found, calculated (gas phase, no zero-point energy; reactants and products apart; from a machine-learned potential, ±0.8 kcal/mol)

product, reaction energy, barrier (kcal/mol)

**C/C=N/CC=O.CC#CN(C)O**
C=C=C(C(O)C/N=C/C)N(C)O	-21.6	31.1
C=C=C(OCC/N=C/C)N(C)O	-12.2	44.2

**C=C=CC(F)(F)F.CN=[N+]=[N-]**
CN1N=NC/C1=C\C(F)(F)F	-46.4	19.0
C=C1N=NN(C)C1C(F)(F)F	-42.2	19.1

**C#[N+][O-].C=C=CC(=O)O**
C=C1ON=CC1C(=O)O	-55.9	13.6
C#CC=C(O)O.[C-]#[N+]O	34.3	43.1
C=C=CC(=O)O.[C-]#[N+]O	14.7	53.8